Isomers by computed energy, kJ/mol (gas phase, no zero-point energy; best shapes found; from a machine-learned potential)

N=CC1=NC(F)(Cl)C1=O < O=C=C1C=[NH+][N-]C1(F)Cl < O=C1C2=CNN2C1(F)Cl
0, 52 ± 3, 221 ± 3

---

N#CCc1ccncc1 < N#C/C=C1/C=CN=CC1 < C1=NC1c1ccncc1 < C1=CN2C=CC1=CN=C2 < C1=C[N-]C=CC=1C1C=[NH+]1 < [C]1CC(C2C=N2)=CC=N1
0, 103 ± 3, 171 ± 3, 453 ± 3, 511 ± 9, 514 ± 9

---

N#CCCCl < N=C/C=C/Cl < C=C/N=C/Cl < [C-]#[N+]CCCl < ClC1C=NC1 < ClCC1C=N1
0, 76 ± 1, 93 ± 2, 95 ± 1, 132 ± 2, 181 ± 1

---

C=CC(=O)C/N=C\C=N < C=C=C1CN=CC(N)O1 < C=C1[C@@H]2N=C[C@H](N)O[C@H]12 < C=C=C(O)C/N=C\C=N < C=C=C=C/N=C\C(N)O
0, 51 ± 3, 90 ± 3, 101 ± 3, 130 ± 3

---

CC1=C(C=O)C(=O)CO1 < Cc1occ(O)c1C=O < CC1OCC(=O)C1=C=O < C=C1OCC(=O)/C1=C/O < CC(=O)C1(C=O)CC1=O < CC(=O)/C(C=O)=C1\CO1 < CC12OC=C1C(=O)CO2
0, 34 ± 2, 52 ± 2, 69 ± 2, 134 ± 2, 166 ± 2, 205 ± 2

---

OC[C@]1(C=S)CCCN[C@H]1O < NCCCC(C=O)(C=S)CO < N=CCCC(C=S)(CO)CO < OCC1(C=S)CCCNOC1 < C1CNOCC2(C1)COSC2 < C=CCNOC/C(=C/S)CO
0, 65 ± 3, 79 ± 3, 193 ± 3, 194 ± 3, 277 ± 3

---

C=C1COCCC1(C)N < C=C(C)C(C)(N)CC=O < C[C@]12CCOC[C@@]1(C)N2 < C=C(COCC)C(C)=N < C=CC(C)(N)C(=C)CO < C=CCOCCC(C)=N
0, 3 ± 3, 33 ± 3, 44 ± 3, 61 ± 3, 62 ± 3

---

O=C[C@@H]1ON=C[C@@H]1Br < O=C=CC(CBr)N=O < O=C[C@@H]1/C(=N\O)[C@@H]1Br < O=C[C@H]1[C@@H](Br)[C@H]1N=O < O=N[C@H]1/C(=C\O)[C@H]1Br
0, 94 ± 2, 128 ± 2, 140 ± 2, 205 ± 2

---

CCC(=O)SC(C)C < CCC(=S)OC(C)C < C/C=C(\O)SC(C)C < C/C=C(/O)SC(C)C
0, 42 ± 2, 80 ± 2, 81 ± 2

---

C/C=C(/O)CSC(=O)O < CS[C@@H]1OC(=O)[C@@H](C)O1 < CC(O)C(=O)CSC=O < C[C@H]1O[C@H]2O[C@]1(O)CS2 < C[C@H]1O[C@@H](O)SCC1=O < CC1=C(O)CSC(O)O1
0, 9 ± 3, 29 ± 3, 39 ± 3, 48 ± 3, 84 ± 3